Calculated reactions (gas phase, no zero-point energy; reactants and products apart; closed-shell steps only)

reactant: C[C@@H]1O[C@@]1(F)[SH:3].O=[C:1]=[C:2]1CCN1
product: C[C@@H]1O[C@@]1(F)[S:3][C@@H:2]1CCN1.[O+]#[C-:1]
bonds: broken C1–C2, S3–H4; formed C2–S3, C2–H4
barrier: 78 ± 4 kJ/mol
reaction energy: -146 ± 4 kJ/mol

reactant: C[C@@H]1O[C@@]1(F)[SH:3].O=[C:1]=[C:2]1CCN1
product: C[C@@H]1O[C@@]1(F)[S:3][C:1](=O)[C@@H:2]1CCN1
bonds: broken S3–H4; formed C1–S3, C2–H4
barrier: 97 ± 4 kJ/mol
reaction energy: -187 ± 4 kJ/mol

reactant: C1CC(=[C:2]=[O:1])N1.C[C@@H]1O[C@@]1(F)[SH:3]
product: C[C@@H]1O[C@@]1(F)[S:3]/[C:2](=C1/CCN1)[OH:1]
bonds: broken S3–H4; formed O1–H4, C2–S3
barrier: 111 ± 4 kJ/mol
reaction energy: -136 ± 4 kJ/mol

reactant: C1=NCOCC(=[O:1])C=1[OH:2]
product: C1#[N+]COCC([OH:1])=C1[O-:2]
bonds: broken O2–H3; formed O1–H3
barrier: 92 ± 3 kJ/mol
reaction energy: 74 ± 3 kJ/mol

reactant: C1=C([OH:6])C(=[O:1])[CH2:2][O:3][CH2:4][N:5]=1
product: C(C(C([OH:1])=[CH2:2])=[O:6])#[N:5].[O:3]=[CH2:4]
bonds: broken C2–O3, C4–N5, O6–H7; formed O1–H7
barrier: 118 ± 3 kJ/mol
reaction energy: -57 ± 3 kJ/mol

reactant: O=[C:1]1CO[CH2:2]N=C=[C:3]1O
product: O=[CH:1]CO/[CH:2]=N\C#[C:3]O
bonds: broken C1–C3, C2–H4; formed C1–H4
barrier: 267 ± 3 kJ/mol
reaction energy: 80 ± 3 kJ/mol

reactant: O=C1[CH2:1]OC[N:2]=[C:3]=[C:4]1O
product: O=C1[C@H:1]2OC[N:2]3[C@H:3]2[C@:4]13O
bonds: broken C1–H5; formed C1–C3, N2–C4, C3–H5
barrier: 337 ± 9 kJ/mol
reaction energy: -9 ± 3 kJ/mol

reactant: C1C[CH:2]=[C:1]=NS1.CSC(C)[SiH3:3]
product: CS[C@H](C)[SiH2:3][C@H:2]1CCSN=[CH:1]1
bonds: broken Si3–H4; formed C1–H4, C2–Si3
barrier: 72 ± 3 kJ/mol
reaction energy: -264 ± 3 kJ/mol

reactant: C1=[C:1]=[N:2]SCC1.CSC(C)[SiH3:3]
product: CSC(C)[SiH2:3][N:2]1SCCC=[CH:1]1
bonds: broken Si3–H4; formed C1–H4, N2–Si3
barrier: 74 ± 3 kJ/mol
reaction energy: -310 ± 3 kJ/mol

reactant: COC(=O)/[CH:2]=[CH:1]/OC(F)(F)F.[BH3:3]
product: COC(=O)[CH2:2][CH:1](OC(F)(F)F)[BH2:3]
bonds: broken B3–H4; formed C1–B3, C2–H4
barrier: 1 ± 4 kJ/mol
reaction energy: -130 ± 4 kJ/mol

reactant: COC(/[CH:1]=C/OC(F)(F)F)=[O:2].[BH3:3]
product: CO/C(=[C:1](\C=[O+]/C(F)(F)F)[BH3-:3])[OH:2]
bonds: broken C1–H4; formed C1–B3, O2–H4
barrier: 267 ± 4 kJ/mol
reaction energy: 117 ± 4 kJ/mol

reactant: CO[C:1](/C=C\C(N)=O)=[O:2].C[NH:3]C
product: CO[C:1](/C=C\C(N)=O)([OH:2])[N:3](C)C
bonds: broken N3–H4; formed C1–N3, O2–H4
barrier: 141 ± 4 kJ/mol
reaction energy: 7 ± 4 kJ/mol

reactant: COC(=O)/[CH:2]=[CH:1]/C1CO1.c1c[cH:4][nH][cH:3]1
product: COC(=O)[C@H:2]1[C@H:1]([C@H]2CO2)[C@H:3]2C=C[C@@H:4]1N2
bonds: formed C1–C3, C2–C4
barrier: 102 ± 4 kJ/mol
reaction energy: -12 ± 4 kJ/mol

reactant: COC(/C=[CH:1]/C1CO1)=[O:2].c1c[cH:3]c[nH]1
product: CO/C(=C/[C@H:1]([C@H]1CO1)[c:3]1cc[nH]c1)[OH:2]
bonds: broken C3–H4; formed C1–C3, O2–H4
barrier: 192 ± 4 kJ/mol
reaction energy: 6 ± 4 kJ/mol

reactant: COC(=O)/[CH:2]=[CH:1]/NC(C)=O.[O+](=[CH2:3])[O-:4]
product: COC(=O)[C@@H:2]1[C@@H:1](NC(C)=O)[CH2:3]O[O:4]1
bonds: formed C1–C3, C2–O4
barrier: -13 ± 4 kJ/mol
reaction energy: -231 ± 4 kJ/mol

reactant: CO[C:1](/C=C/NC(C)=O)=[O:2].[O+](=[CH2:3])[O-:4]
product: CO[C:1]1(/C=C/NC(C)=O)[O:2][CH2:3]O[O:4]1
bonds: formed C1–O4, O2–C3
barrier: -2 ± 4 kJ/mol
reaction energy: -148 ± 4 kJ/mol

reactant: COC(=O)/C=C/[NH:1]C(C)=O.[O+](=[CH2:2])[O-:3]
product: COC(=O)/C=C/[N:1](C(C)=O)[CH2:2]O[OH:3]
bonds: broken N1–H4; formed N1–C2, H4–O3
barrier: 22 ± 4 kJ/mol
reaction energy: -201 ± 4 kJ/mol

reactant: C=[O+:3][O-:4].CO[C:1](/C=C/NC(C)=O)=[O:2]
product: C=[O:3].CO[C:1]1(/C=C/NC(C)=O)[O:2][O:4]1
bonds: broken O3–O4; formed C1–O4, O2–O4
barrier: 102 ± 4 kJ/mol
reaction energy: -26 ± 4 kJ/mol

reactant: CC(=O)N/C=C/C(=O)O[CH3:1].[O+](=[CH2:2])[O-:3]
product: CC(=O)N/C=C/C(=O)O[CH2:1][CH2:2]O[OH:3]
bonds: broken C1–H4; formed C1–C2, H4–O3
barrier: 111 ± 4 kJ/mol
reaction energy: -226 ± 4 kJ/mol

reactant: CO[C:1](/C=C/NC(C)=O)=[O:2].[O+](=[CH2:3])[O-:4]
product: CO[C:1]1(/C=C/NC(C)=O)[O:2][O:4]O[CH2:3]1
bonds: formed C1–C3, O2–O4
barrier: 142 ± 4 kJ/mol
reaction energy: 81 ± 4 kJ/mol

reactant: [SiH3][C@H:1]1[C@@H:2]2[O:3][C@H:4]12
product: [SiH3]/[CH:1]=[CH:2]\[CH:4]=[O:3]
bonds: broken C1–C4, C2–O3
barrier: 67 ± 2 kJ/mol
reaction energy: -240 ± 2 kJ/mol

reactant: COC(=O)/[CH:2]=[CH:1]/CC(=O)O.C[OH:3]
product: COC(=O)[CH:2]([CH2:1]CC(=O)O)[O:3]C
bonds: broken O3–H4; formed C1–H4, C2–O3
barrier: 243 ± 2 kJ/mol
reaction energy: -63 ± 2 kJ/mol

reactant: COC(/C=[CH:1]/CC(=O)O)=[O:2].O[CH3:3]
product: CO/C(=C/[CH:1](CC(=O)O)[CH2:3]O)[OH:2]
bonds: broken C3–H4; formed C1–C3, O2–H4
barrier: 256 ± 2 kJ/mol
reaction energy: -9 ± 2 kJ/mol

reactant: COC/C=C/[C:1](OC)=[O:2].[SiH4:3]
product: COC/C=C/[CH:1](OC)[O:2][SiH3:3]
bonds: broken Si3–H4; formed C1–H4, O2–Si3
barrier: 174 ± 3 kJ/mol
reaction energy: -84 ± 3 kJ/mol

reactant: COC/C=C/[C:1](=O)[O:2]C.[SiH4:3]
product: COC/C=C/[CH:1]=O.C[O:2][SiH3:3]
bonds: broken C1–O2, Si3–H4; formed C1–H4, O2–Si3
barrier: 196 ± 3 kJ/mol
reaction energy: -52 ± 3 kJ/mol

reactant: COC/[CH:1]=[CH:2]/C(=O)OC.[SiH4:3]
product: COC[CH2:1][CH:2](C(=O)OC)[SiH3:3]
bonds: broken Si3–H4; formed C1–H4, C2–Si3
barrier: 216 ± 3 kJ/mol
reaction energy: -126 ± 3 kJ/mol

reactant: COC(=O)/C=C/C[O:1][CH3:2].[SiH4:3]
product: COC(=O)/C=C/C[O:1][SiH3:3].[CH4:2]
bonds: broken O1–C2, Si3–H4; formed O1–Si3, C2–H4
barrier: 291 ± 3 kJ/mol
reaction energy: -177 ± 3 kJ/mol

reactant: COC/[CH:1]=C/C(OC)=[O:2].[SiH4:3]
product: COC[CH:1](/C=C(\OC)[OH:2])[SiH3:3]
bonds: broken Si3–H4; formed C1–Si3, O2–H4
barrier: 319 ± 3 kJ/mol
reaction energy: -4 ± 3 kJ/mol

reactant: C[C@@:1]1([CH2:2][OH:3])C(=[S:4])OC[C@@H]1O
product: C[C:1]1=C([SH:4])OCC1O.[CH2:2]=[O:3]
bonds: broken C1–C2, O3–H5; formed S4–H5
barrier: 188 ± 3 kJ/mol
reaction energy: 145 ± 3 kJ/mol

reactant: C[C@@:1]1(CO)C(=[S:2])OC[C@@H:3]1[OH:4]
product: C/[C:1](CO)=C(\OC[CH:3]=[O:4])[SH:2]
bonds: broken C1–C3, O4–H5; formed S2–H5
barrier: 247 ± 3 kJ/mol
reaction energy: 126 ± 3 kJ/mol

reactant: C[C@]1(C[OH:1])[C@@H](O)C[O:3][C:2]1=S
product: C[C@@]1([C@@H](O)C[OH:3])C[O:1][C:2]1=S
bonds: broken O1–H4, C2–O3; formed O1–C2, O3–H4
barrier: 282 ± 3 kJ/mol
reaction energy: 60 ± 3 kJ/mol

reactant: CB(N)[CH:1](C)[CH2:2][NH2:3]
product: CB(N)[C:1](C)=[CH2:2].[NH3:3]
bonds: broken C1–H4, C2–N3; formed N3–H4
barrier: 264 ± 2 kJ/mol
reaction energy: 45 ± 2 kJ/mol

reactant: CC(CN)[B:2]([CH3:1])[NH2:3]
product: CC(CN)[B:2]=[NH:3].[CH4:1]
bonds: broken C1–B2, N3–H4; formed C1–H4
barrier: 344 ± 2 kJ/mol
reaction energy: 133 ± 2 kJ/mol

reactant: C[B:1]([NH2:2])[CH:3](C)CN
product: C[B:1]=[NH:2].C[CH2:3]CN
bonds: broken B1–C3, N2–H4; formed C3–H4
barrier: 378 ± 2 kJ/mol
reaction energy: 130 ± 2 kJ/mol

reactant: CB(N)[CH:1](C)[CH2:2][NH2:3]
product: CB(N)[CH2:1]C.[CH2:2]=[NH:3]
bonds: broken C1–C2, N3–H4; formed C1–H4
barrier: 422 ± 2 kJ/mol
reaction energy: 96 ± 2 kJ/mol